Addition, calculated reaction energy (gas phase, electronic energies; relative to the pair in contact; machine-learned potential, ±2 kJ/mol)

reaction energy in kJ/mol
C#CCOS(=C)(=O)[O-].F → C#CCOS(C)(=O)([O-])F: +36
CO.[C-]#CS(C)=O → COC=C=S(C)[O-]: -26
C=CCC=O.[O-]c1ccccc1 → C=CCC(O)Oc1[c-]cccc1: +119
C=CCC=O.[O-]c1ccccc1 → C=C[CH-]C(O)Oc1ccccc1: +115